Computed reactions and barriers (electronic energies, gas phase; relative to the pair in contact; products in contact; closed-shell steps only; machine-learned potential, ±0.7 kcal/mol)

C=[N+]([O-])[O-:3].C[C:2](C)(C)[C:1]#N>>C=[N+]([O-])[O:3][C:2](C)(C)C.N#[C-:1]
broken C1–C2; formed C2–O3
Ea = 58.8 kcal/mol, ΔE = 24.3 kcal/mol